Easiest reactions found, calculated (electronic energies, gas phase; products apart)

reaction, reaction energy, barrier (kcal/mol)
ClCC=C=CCBr >> C=C/C(Br)=C/CCl  -13.9 ± 0.5  44.2 ± 2.1
ClCC=C=CCBr >> Br.C=CC#CCCl  20.1 ± 0.5  47.3 ± 0.5
ClCC=C=CCBr >> C=C/C(Cl)=C/CBr  -16.0 ± 0.5  49.9 ± 0.5
ClCC=C=CCBr >> C=CC#CCBr.Cl  17.0 ± 0.5  52.6 ± 0.5
C=C=CCc1ccccc1 >> C#CCC1C=CC=CC1=C  30.7 ± 0.4  51.5 ± 0.5
C=C=CCc1ccccc1 >> C#C[C@@H]1C[C@@]12C=CC=CC2  39.3 ± 0.5  63.6 ± 0.5
C=C=CCc1ccccc1 >> C=C/C=C/c1ccccc1  -18.2 ± 0.4  64.3 ± 0.4
O=C(O)CC=C=CC[N+](=O)[O-] >> C=C/C(=C/CC(=O)O)ON=O  -14.2 ± 0.8  39.5 ± 0.8
O=C(O)CC=C=CC[N+](=O)[O-] >> C#CC(CC(=O)O)O[N+](=C)[O-]  26.4 ± 0.8  51.2 ± 0.8
O=C(O)CC=C=CC[N+](=O)[O-] >> O=NOCC=C=CCC(=O)O  2.3 ± 0.8  59.5 ± 0.8
O=C(O)CC=C=CC[N+](=O)[O-] >> O=C(O)CC=C=C/C=[N+](/[O-])O  8.9 ± 0.8  68.8 ± 0.8